Calculated relative energies of isomers, eV (gas phase, no zero-point energy; best shapes found; from a machine-learned potential, ±0.03 eV)

isomer,energy
C/N=C/C(C)CN=C=S,0.00
C=CCN(C=S)/C=N/C,0.47
C=N[C@@H]1[C@@H](C)CN1C=S,0.79
CC1/C=N/CS/C=N\C1,0.99

isomer,energy
[N-]=NC(/C=N/O)=[S+]/N,0.00
N=NC(=C=NO)SN,1.17
N=N/C(=C/N=O)SN,1.19